Calculated barriers (electronic energies, gas phase; relative to the pair in contact; from a machine-learned potential, ±3 kJ/mol)

reactant: C=C[O-].CC(=O)/C=C/CCl
product: C=COC(C=C)C(C)=O.[Cl-]
barrier: 29 kJ/mol

reactant: C=C[O-].COC(=O)/C=C/CCl
product: C=COC/C=C/C(=O)OC.[Cl-]
barrier: 42 kJ/mol

reactant: C=C[O-].COC(=O)/C=C/CCl
product: C=CO.COC(=O)/C=[C-]/CCl
barrier: 56 kJ/mol

reactant: C=C[O-].COC(=O)/C=C/CCl
product: C=COC(C=C)C(=O)OC.[Cl-]
barrier: 70 kJ/mol

reactant: C=C[O-].N#CC/C=C/CCl
product: C=CO.N#C[CH-]/C=C/CCl
barrier: 26 kJ/mol

reactant: C=C[O-].N#CC/C=C/CCl
product: C=COC(C=C)CC#N.[Cl-]
barrier: 65 kJ/mol

reactant: C=C[O-].OC/C=C/CCl
product: C=COC(C=C)CO.[Cl-]
barrier: 39 kJ/mol

reactant: C=C[O-].OC/C=C/CCl
product: C=COC/C=C/CO.[Cl-]
barrier: 39 kJ/mol

reactant: C=C[O-].OC/C=C/CCl
product: C=C=CCO.C=CO.[Cl-]
barrier: 117 kJ/mol

reactant: CC(=O)[O-].O=[N+]([O-])/C=C\CCl
product: CC(=O)OC(C=[N+]([O-])[O-])CCl
barrier: 44 kJ/mol

reactant: CC(=O)[O-].FC/C=C/CCl
product: CC(=O)OC/C=C/CF.[Cl-]
barrier: 52 kJ/mol

reactant: CC(=O)[O-].FC/C=C/CCl
product: C=CC(CF)OC(C)=O.[Cl-]
barrier: 79 kJ/mol

reactant: C=CCCl.CC(=O)[O-]
product: C=CCOC(C)=O.[Cl-]
barrier: 60 kJ/mol

reactant: C=CCCl.CC(=O)[O-]
product: CC([O-])(O)/C=C/CCl
barrier: 233 kJ/mol

reactant: CC#C/C=C\CCl.CC(=O)[O-]
product: CC#C/C=C\COC(C)=O.[Cl-]
barrier: 54 kJ/mol

reactant: CC#C/C=C\CCl.CC(=O)[O-]
product: CC#C[C@@H](/C=C/Cl)O[C@H](C)[O-]
barrier: 307 kJ/mol

reactant: CC#C/C=C\CCl.CC(=O)[O-]
product: CC(=O)OCCl.[CH-]=CC#CC
barrier: 346 kJ/mol

reactant: CC#C/C=C\CCl.CC(=O)[O-]
product: CC(=O)O/C=C/CCl.[C-]#CC
barrier: 347 kJ/mol